Loss of hydrogen chloride, calculated (gas phase, no zero-point energy; closed-shell steps only; machine-learned potential, ±0.7 kcal/mol)

(barrier; kcal/mol)
CN1OCSC1(O)Cl>>CN1OCSC1=O.Cl  8
CCC1=N[C@](N)(Cl)[C@H](Cl)C1>>CCC1=NC(=N)C(Cl)C1.Cl  23
CCC1=N[C@](N)(Cl)[C@H](Cl)C1>>C/C=C1/CC(Cl)C(N)=N1.Cl  26
CC[C@H]1CN([C@H](C)Cl)N1C>>C=CN1CC(CC)N1C.Cl  28
CCOC1(Cl)CN=C=C(N)O1>>CCOC1=CN=C=C(N)O1.Cl  29
CN[C@H](Cl)[C@@H](C)C(O)=C=S>>CN/C=C(/C)C(O)=C=S.Cl  29
C[C@H]1C=C[C@@](C)(N)[C@]1(O)Cl>>C[C@H]1C=C[C@@](C)(N)C1=O.Cl  35
CN/N=C(/CCl)C(C)=N>>C=C(/N=N/C)C(C)=N.Cl  37
CCC1=C(C(=O)Cl)SC(=O)C1>>C/C=C1/CC(=O)SC1=C=O.Cl  49
CCC1=C(C(=O)Cl)SC(=O)C1>>CCC1=CC(=O)SC1=C=O.Cl  51
O/C(Cl)=C(\S)OC1CC1>>Cl.O=C=C(S)OC1CC1  54
CC[C@](Cl)(Br)[C@H](C)O>>CC/C(Br)=C(/C)O.Cl  59
N/C=C/OCCCl>>C=CO/C=C/N.Cl  64
C=COCCCl>>C=COC=C.Cl  65
COCC(Cl)N=O>>CO/C=C/N=O.Cl  67
CCC1=N[C@](N)(Cl)[C@H](Cl)C1>>CCC1=NC(N)=C(Cl)C1.Cl  67